Computed reactant, transition state and product (electronic energies, gas phase; ±0.5 kcal/mol)

C/C(=C/O)OCF → CC(C=O)OCF

Reactant (Å):
C -1.190 0.957 0.451
C -0.046 0.445 -0.350
C 0.124 0.626 -1.660
O 1.199 0.181 -2.362
O 1.005 -0.199 0.311
C 0.643 -1.256 1.120
F 0.249 -0.805 2.362
H -1.735 0.156 0.950
H -0.847 1.648 1.220
H -1.881 1.479 -0.208
H -0.593 1.164 -2.258
H 1.792 -0.238 -1.729
H 1.525 -1.874 1.263
H -0.192 -1.816 0.699

Transition state (Å), 75.5 kcal/mol above it:
C -1.327 1.307 0.306
C -0.154 0.679 -0.358
C -0.182 -0.102 -1.541
O 0.572 -1.019 -1.861
O 0.856 0.136 0.739
C 1.164 -1.265 0.769
F 1.630 -1.483 2.023
H -1.886 0.593 0.916
H -1.040 2.149 0.933
H -1.993 1.682 -0.471
H -0.946 0.274 -2.248
H 1.193 0.842 -0.053
H 1.923 -1.510 0.039
H 0.242 -1.814 0.616

Product (Å), at -3.5 kcal/mol:
C -1.010 0.932 0.476
C 0.210 0.714 -0.411
C -0.201 0.013 -1.690
O 0.223 -1.052 -2.058
O 1.296 0.073 0.223
C 1.027 -1.131 0.833
F 0.576 -0.924 2.128
H -1.452 -0.013 0.783
H -0.723 1.482 1.368
H -1.762 1.505 -0.067
H -0.958 0.562 -2.281
H 0.603 1.689 -0.710
H 1.964 -1.675 0.900
H 0.261 -1.705 0.316

Bond lengths, start to saddle to product (Å; atoms in order): O4–H12 0.96, 2.67, 3.08; C2–H12 2.40, 1.39, 1.09


CC1(C)CCCC=C1CO → CC1(C)CCCCC1C=O

Reactant (Å):
C -0.214 -1.944 -0.402
C 0.188 -0.695 0.394
C 1.380 -1.057 1.285
C -0.966 -0.264 1.307
C -2.107 0.396 0.548
C -1.611 1.671 -0.120
C -0.281 1.470 -0.785
C 0.535 0.433 -0.568
C 1.851 0.317 -1.300
O 2.113 1.357 -2.223
H 0.598 -2.278 -1.050
H -1.082 -1.754 -1.031
H -0.453 -2.762 0.280
H 2.195 -1.505 0.719
H 1.062 -1.783 2.035
H 1.764 -0.179 1.806
H -0.581 0.447 2.045
H -1.320 -1.138 1.860
H -2.492 -0.288 -0.212
H -2.935 0.616 1.222
H -1.524 2.471 0.622
H -2.334 2.024 -0.858
H 0.024 2.220 -1.504
H 2.665 0.246 -0.574
H 1.869 -0.602 -1.888
H 2.213 2.172 -1.727

Transition state (Å), 67.5 kcal/mol above it:
C -0.300 -1.906 -0.475
C 0.232 -0.740 0.386
C 1.393 -1.257 1.233
C -0.888 -0.208 1.296
C -1.981 0.536 0.536
C -1.405 1.759 -0.169
C -0.170 1.407 -0.974
C 0.649 0.328 -0.571
C 1.999 0.485 -1.177
O 2.079 1.539 -1.992
H 0.496 -2.319 -1.094
H -1.111 -1.594 -1.129
H -0.668 -2.692 0.186
H 2.188 -1.672 0.615
H 1.036 -2.046 1.895
H 1.816 -0.462 1.848
H -0.446 0.469 2.034
H -1.305 -1.051 1.849
H -2.447 -0.129 -0.194
H -2.767 0.839 1.229
H -1.130 2.503 0.582
H -2.155 2.226 -0.806
H -0.287 1.385 -2.069
H 2.664 0.520 -0.280
H 2.296 -0.465 -1.665
H 0.769 2.135 -1.212

Product (Å), at -10.8 kcal/mol:
C -0.230 -1.640 -0.815
C 0.318 -0.713 0.273
C 1.400 -1.461 1.051
C -0.794 -0.328 1.259
C -1.873 0.569 0.664
C -1.258 1.833 0.077
C -0.186 1.489 -0.949
C 0.888 0.595 -0.342
C 1.986 0.303 -1.332
O 1.937 0.581 -2.507
H 0.557 -1.942 -1.507
H -1.021 -1.176 -1.399
H -0.635 -2.543 -0.357
H 2.169 -1.871 0.397
H 0.953 -2.296 1.592
H 1.881 -0.808 1.780
H -0.334 0.191 2.107
H -1.237 -1.246 1.656
H -2.416 0.032 -0.117
H -2.603 0.823 1.433
H -0.811 2.422 0.884
H -2.029 2.457 -0.380
H -0.635 0.988 -1.809
H 1.369 1.132 0.488
H 2.884 -0.195 -0.924
H 0.281 2.393 -1.340

Bond lengths, start to saddle to product (Å; atoms in order): C9–H24 1.09, 1.12, 2.09; O10–H26 0.96, 1.64, 2.72; C7–H26 2.76, 1.21, 1.09; C8–H24 2.14, 2.04, 1.10


C/C=C(\C)C1(P)CO1 → C/C=C(\C)C(=P)CO

Reactant (Å):
C -1.452 -0.868 2.074
C -0.818 0.003 1.037
C -0.037 -0.380 0.021
C 0.369 -1.783 -0.315
C 0.538 0.663 -0.883
P 2.312 1.074 -0.549
C -0.337 1.575 -1.623
O 0.279 0.465 -2.287
H -1.202 -1.917 1.944
H -1.134 -0.566 3.072
H -2.537 -0.772 2.044
H -1.018 1.067 1.128
H 0.024 -2.028 -1.320
H -0.033 -2.513 0.380
H 1.456 -1.875 -0.321
H 2.069 1.834 0.618
H 2.367 2.203 -1.396
H 0.032 2.548 -1.923
H -1.408 1.484 -1.496

Transition state (Å), 45.1 kcal/mol above it:
C 1.204 2.007 -1.437
C 0.174 1.198 -0.719
C 0.323 -0.028 -0.193
C 1.579 -0.846 -0.206
C -0.864 -0.687 0.372
P -1.250 -2.473 0.134
C -1.768 0.028 1.270
O -0.825 -0.693 2.101
H 2.170 1.514 -1.485
H 1.337 2.969 -0.942
H 0.877 2.218 -2.456
H -0.808 1.654 -0.650
H 1.410 -1.785 -0.735
H 1.865 -1.097 0.816
H 2.406 -0.327 -0.678
H -2.647 -2.239 0.085
H -1.125 -1.867 1.782
H -1.637 1.097 1.390
H -2.790 -0.318 1.355

Product (Å), at -15.5 kcal/mol:
C 1.684 1.913 -0.534
C 0.493 1.112 -0.110
C 0.273 -0.196 -0.361
C 1.247 -1.038 -1.141
C -0.947 -0.852 0.123
P -1.180 -2.506 -0.178
C -1.962 -0.036 0.893
O -1.474 0.397 2.156
H 2.587 1.313 -0.612
H 1.872 2.710 0.182
H 1.515 2.386 -1.504
H -0.249 1.650 0.464
H 0.756 -1.488 -2.005
H 1.629 -1.857 -0.531
H 2.088 -0.456 -1.500
H -2.436 -2.608 0.473
H -1.177 -0.382 2.631
H -2.208 0.873 0.346
H -2.878 -0.614 1.013

Bond lengths, start to saddle to product (Å; atoms in order): C5–O8 1.44, 1.73, 2.44; P6–H17 1.41, 1.76, 3.52; O8–H17 2.86, 1.25, 0.96